Calculated barriers for different R in [R]C=CC#N with chloride (loss of hydrogen chloride) (gas phase, no zero-point energy; relative to the pair in contact; products in contact; closed-shell steps only; lowest routes found; ±2 kJ/mol)

R = propynyl: CC#C/C=C\C#N.[Cl-] → C#CC#CC.Cl.[C-]#N

| R | barrier (kJ/mol) | reaction energy (kJ/mol) |
|---|---|---|
| methyl | 314 | +269 |
| propynyl | 315 | +255 |
| allyl | 321 | +274 |
| H | 325 | +264 |
| fluoromethyl | 329 | +268 |
| aminomethyl | 335 | +271 |